Easiest reactions found, calculated (gas phase, no zero-point energy; products apart; closed-shell steps only; machine-learned potential)

reaction, barrier, reaction energy (kJ/mol)
C=C[C@@H](O)[C@H](C)NO>>C[C@@H]1NO[C@H](C)[C@H]1O  232 ± 2  -46 ± 2
C=C[C@@H](O)[C@H](C)NO>>C=CC(O)C(C)=N.O  268 ± 2  -119 ± 2
C=C[C@@H](O)[C@H](C)NO>>C=CC(O)/C=N\C.O  276 ± 9  -51 ± 2
C=C[C@@H](O)[C@H](C)NO>>C[C@@H]1NOCC[C@H]1O  288 ± 2  -52 ± 2
C=C[C@@H](O)[C@H](C)NO>>C[C@H](NO)[C@@H]1O[C@H]1C  289 ± 2  34 ± 2